Calculated reactions (gas phase, no zero-point energy; closed-shell steps only; ±0.4 kcal/mol)

OC(C[CH2:1][NH3+:2])=[O:3]>>[NH3:2].[OH+]=C1C[CH2:1][O:3]1
broken C1–N2; formed C1–O3
Ea = 50.0 kcal/mol

O=[C:3](C[CH2:1][NH3+:2])[OH:4]>>[NH3:2].[O+]#[C:3]C[CH2:1][OH:4]
broken C1–N2, C3–O4; formed C1–O4
Ea = 63.5 kcal/mol

[NH3+]C[CH2:1]C(O)=[O:2]>>[NH3+]C[CH:1]=C(O)[OH:2]
broken C1–H3; formed O2–H3
Ea = 74.5 kcal/mol

[NH3+]C[CH2:1][C:2](=O)[OH:3]>>O=[C:2]=[O:3].[NH3+]C[CH3:1]
broken C1–C2, O3–H4; formed C1–H4
Ea = 84.6 kcal/mol

O=C(O)[CH2:1][CH2:2][NH3+:3]>>O=C(O)[CH3:1].[CH2:2]=[NH2+:3]
broken C1–C2, N3–H4; formed C1–H4
Ea = 90.0 kcal/mol

O=[C:2](O)[CH2:1]C[NH3+:3]>>C([CH3:1])[NH2:3].O=[C:2]=[OH+]
broken C1–C2, N3–H4; formed C1–H4
Ea = 90.8 kcal/mol

F[C:3](F)([CH2:1][NH3+:2])[F:4]>>F[C:3](F)([CH2:1][F:4])[NH3+:2]
broken C1–N2, C3–F4; formed C1–F4, N2–C3
Ea = 77.8 kcal/mol

[NH3+][CH2:1][C:2](F)(F)[F:3]>>[FH:3].[NH3+][CH:1]=[C:2](F)F
broken C1–H4, C2–F3; formed F3–H4
Ea = 79.3 kcal/mol

F[C:3](F)([CH2:1][NH3+:2])[F:4]>>F[C+:3](F)[CH2:1][F:4].[NH3:2]
broken C1–N2, C3–F4; formed C1–F4
Ea = 90.5 kcal/mol

C(C[NH3+:1])=[CH2:2]>>[CH+](C[NH2:1])[CH3:2]
broken N1–H3; formed C2–H3
Ea = 49.4 kcal/mol

[NH3+][CH2:1]C=[CH2:2]>>[NH3+]/[CH:1]=C/[CH3:2]
broken C1–H3; formed C2–H3
Ea = 80.5 kcal/mol

C=C[CH2:1][NH3+:2]>>C=C[CH:1]=[NH2+:2].[H:3][H:4]
broken C1–H3, N2–H4; formed H3–H4
Ea = 83.8 kcal/mol

OB([CH2:1][NH3+:2])[OH:3]>>OB1[CH2:1][O:3]1.[NH4+:2]
broken C1–N2, O3–H4; formed C1–O3, N2–H4
Ea = 79.3 kcal/mol

[NH3+][CH2:1][B:2](O)[OH:3]>>O[B:2]=[O:3].[NH3+][CH3:1]
broken C1–B2, O3–H4; formed C1–H4
Ea = 81.3 kcal/mol

OB(O)[CH2:1][NH3+:2]>>OB(O)[CH:1]=[NH2+:2].[H:3][H:4]
broken C1–H3, N2–H4; formed H3–H4
Ea = 84.0 kcal/mol

CC(OC[NH3+:1])=[O:2]>>CC(OC[NH2:1])=[OH+:2]
broken N1–H3; formed O2–H3
Ea = 8.8 kcal/mol

CC(=O)[O:3][CH2:1][NH3+:2]>>CC(=O)[OH:3].[CH2:1]=[NH2+:2]
broken C1–O3, N2–H4; formed O3–H4
Ea = 41.5 kcal/mol

[CH2:1]([NH3+:2])[CH2:3][F:4]>>[CH:1](=[NH2+:2])[CH3:3].[FH:4]
broken C1–H5, N2–H6, C3–F4; formed C3–H5, F4–H6
Ea = 57.6 kcal/mol

F[CH2:3][CH2:1][NH3+:2]>>F[CH:3]=[CH2:1].[NH4+:2]
broken C1–N2, C3–H4; formed N2–H4
Ea = 67.7 kcal/mol

[NH3+][CH2:1][CH2:2][F:3]>>[FH:3].[NH3+][CH:1]=[CH2:2]
broken C1–H4, C2–F3; formed F3–H4
Ea = 70.5 kcal/mol

C([CH2:1][NH3+:2])[F:3]>>C1[CH2:1][F+:3]1.[NH3:2]
broken C1–N2; formed C1–F3
Ea = 80.9 kcal/mol

FC[CH2:1][NH3+:2]>>FC[CH:1]=[NH2+:2].[H:3][H:4]
broken C1–H3, N2–H4; formed H3–H4
Ea = 86.9 kcal/mol

F[CH2:3][CH2:1][NH3+:2]>>F[CH3:3].[CH2:1]=[NH2+:2]
broken C1–C3, N2–H4; formed C3–H4
Ea = 100.6 kcal/mol

CO[CH2:3][CH2:1][NH3+:2]>>CO[CH:3]([CH3:1])[NH3+:2]
broken C1–N2, C3–H4; formed C1–H4, N2–C3
Ea = 51.5 kcal/mol

CO[CH2:3][CH2:1][NH3+:2]>>C/[O+]=[CH:3]/[CH3:1].[NH3:2]
broken C1–N2, C3–H4; formed C1–H4
Ea = 63.7 kcal/mol

C[O:3][CH2:2]C[NH3+:1]>>C1[NH2+:1][CH2:2]1.C[OH:3]
broken N1–H4, C2–O3; formed N1–C2, O3–H4
Ea = 66.4 kcal/mol

C[O:3]C[CH2:1][NH3+:2]>>C[O+:3]1C[CH2:1]1.[NH3:2]
broken C1–N2; formed C1–O3
Ea = 69.4 kcal/mol

COC[CH2:1][NH3+:2]>>COC[CH:1]=[NH2+:2].[H:3][H:4]
broken C1–H3, N2–H4; formed H3–H4
Ea = 85.5 kcal/mol

CO[CH2:3][CH2:1][NH3+:2]>>CO[CH3:3].[CH2:1]=[NH2+:2]
broken C1–C3, N2–H4; formed C3–H4
Ea = 90.2 kcal/mol

CN(C)[CH2:1][NH3+:2]>>C[N+](C)=[CH2:1].[NH3:2]
broken C1–N2
Ea = 1.4 kcal/mol

C[N:2](C)C[NH3+:1]>>C[NH+:2](C)C[NH2:1]
broken N1–H3; formed N2–H3
Ea = 18.1 kcal/mol

CN(C[NH3+:1])[CH3:2]>>C[N+](C[NH2:1])=[CH2:2].[H:3][H:4]
broken N1–H3, C2–H4; formed H3–H4
Ea = 48.7 kcal/mol

CN(C)[CH2:1][NH3+:2]>>C[N+](C)=[CH:1][NH2:2].[H:3][H:4]
broken C1–H3, N2–H4; formed H3–H4
Ea = 84.0 kcal/mol